Computed reactions, easiest found (gas phase, electronic energies; products apart; closed-shell steps only; machine-learned potential)

Reactions of C=C1OC1(C)N1CC1
* C=C([O-])C(C)=[N+]1CC1, activation energy 57 ± 2 kJ/mol, reaction energy 38 ± 2 kJ/mol  (ring opening)

Reactions of O=C(F)[C@H]1PC=C[C@H](F)[C@H]1Cl
* FC1=C[C@H](Cl)[C@@H](F)[C@@H](C=P)O1, activation energy 233 ± 3 kJ/mol, reaction energy 131 ± 3 kJ/mol  ([3,3] sigmatropic shift)
* F.O=C(F)[C@H]1P=CC=C[C@H]1Cl, activation energy 252 ± 3 kJ/mol, reaction energy 34 ± 3 kJ/mol  (loss of hydrogen fluoride)
* O[C@@]1(F)[C@@H]2[C@H](Cl)[C@@H](F)C=CP21, activation energy 258 ± 3 kJ/mol, reaction energy 97 ± 3 kJ/mol
* O[C@@]1(F)[C@H]2C=C(F)[C@@H](Cl)[C@@H]1P2, activation energy 306 ± 3 kJ/mol, reaction energy 77 ± 3 kJ/mol
* O/C(F)=C1/PC=C[C@H](F)[C@H]1Cl, activation energy 318 ± 3 kJ/mol, reaction energy 80 ± 3 kJ/mol  ([1,3] hydrogen shift)
* O=C(F)[C@H]1P=CC[C@H](F)[C@H]1Cl, activation energy 332 ± 9 kJ/mol, reaction energy -7 ± 3 kJ/mol  ([1,3] hydrogen shift)
* F.O=C(F)[C@H]1PC=C=C[C@H]1Cl, activation energy 342 ± 3 kJ/mol, reaction energy 197 ± 3 kJ/mol  (loss of hydrogen fluoride)

Reactions of N=C(CCOO)CSC(N)S
* N=C(CCOO)CSC([NH3+])[S-], activation energy 151 ± 3 kJ/mol, reaction energy 45 ± 3 kJ/mol  ([1,3] hydrogen shift)
* N=C(CS)CCOO.NC=S, activation energy 161 ± 3 kJ/mol, reaction energy 30 ± 3 kJ/mol
* N=C(CS)CCOO.N=CS, activation energy 193 ± 3 kJ/mol, reaction energy 76 ± 3 kJ/mol
* N[C@]1(CCOO)CS[C@@H](S)N1, activation energy 282 ± 3 kJ/mol, reaction energy -38 ± 3 kJ/mol

Reactions of COC[SiH2]SC
* CO[SiH2]CSC, activation energy 206 ± 2 kJ/mol, reaction energy -87 ± 2 kJ/mol
* CO[SiH](C)SC, activation energy 262 ± 2 kJ/mol, reaction energy -212 ± 2 kJ/mol
* C=S.COC[SiH3], activation energy 318 ± 2 kJ/mol, reaction energy 205 ± 2 kJ/mol
* CS[SiH]1COC1.[H][H], activation energy 343 ± 2 kJ/mol, reaction energy 127 ± 2 kJ/mol  (loss of hydrogen)
* C1[SiH2]S1.COC, activation energy 357 ± 2 kJ/mol, reaction energy 98 ± 2 kJ/mol
* C1CS[SiH2]1.CO, activation energy 364 ± 2 kJ/mol, reaction energy 24 ± 2 kJ/mol  (loss of methanol)

Reactions of CC(N)(O)C(C)(C)C=N
* CC(C)=CN.CC(N)=O, activation energy 141 ± 3 kJ/mol, reaction energy 8 ± 3 kJ/mol
* CC(=O)C(C)(C)C=N.N, activation energy 169 ± 3 kJ/mol, reaction energy 41 ± 3 kJ/mol  (loss of ammonia)
* CC(=N)O.CC(C)=CN, activation energy 190 ± 3 kJ/mol, reaction energy 53 ± 3 kJ/mol
* CC(=N)C(C)(C)C=N.O, activation energy 227 ± 3 kJ/mol, reaction energy 60 ± 3 kJ/mol  (loss of water)
* CC1(C)[C@H](N)O[C@]1(C)N, activation energy 242 ± 3 kJ/mol, reaction energy 18 ± 3 kJ/mol
* C=C(O)C(C)(C)C=N.N, activation energy 325 ± 3 kJ/mol, reaction energy 84 ± 3 kJ/mol  (loss of ammonia)

Reactions of C=CO/C(C#[S+])=P(\O)=C(/C)[O-]
* CC([O-])=P(O)=C=C=[S+]CC=O, activation energy 98 ± 3 kJ/mol, reaction energy -44 ± 3 kJ/mol  ([3,3] sigmatropic shift)
* CC([O-])=P1=C(C#[S+])OC(C)O1, activation energy 193 ± 3 kJ/mol, reaction energy -53 ± 3 kJ/mol
* C=C=O.CC([O-])=P(O)=C=C=[SH+], activation energy 210 ± 3 kJ/mol, reaction energy 41 ± 3 kJ/mol  (loss of ketene)
* C=C1OCCOC(=C=S)P1O, activation energy 237 ± 3 kJ/mol, reaction energy 34 ± 3 kJ/mol